Isomers, calculated energies in kJ/mol (gas phase, electronic energies; best shapes found; machine-learned potential)

CC1S[Si]12CCOCC2 < C[Si]1(C=S)CCOCC1 < S=CC[SiH]1CCOCC1 < S/C=C/[SiH]1CCOCC1 < SC1C[Si]12CCOCC2 < C=C[Si@@]1(CCO)C[C@@H]1S < CC(S)[Si]1=CCOCC1
0, 53 ± 3, 74 ± 3, 83 ± 3, 129 ± 3, 172 ± 3, 183 ± 3

---

C/C=C1/C=NC(Cl)=C1 < C=CC1=CN=C(Cl)C1 < C=CC1=CC(Cl)N=C1 < C=CC1C=NC(Cl)=C1 < C=C=C1C=NC(Cl)C1 < ClC1=NC2CC=C2C1 < ClC12CC=C(C=N1)C2
0, 3 ± 2, 22 ± 2, 41 ± 2, 75 ± 2, 115 ± 2, 331 ± 9

---

CC(=N)C(O)(Cl)Cl < N/C(CCl)=C(\O)Cl < C=C(N)C(O)(Cl)Cl < N[C@@]1(Cl)C[C@@]1(O)Cl
0, 4 ± 2, 14 ± 2, 61 ± 2

---

CCC12CC1=C(Cl)N=C2C ≈ CCC1=NC(Cl)=C2CC12C < CCN1C(C)=C2CC2=C1Cl < CCC1(C)N=C(Cl)C2=C1C2
0, 0, 65 ± 3, 84 ± 3

---

CC(=S)NCCC(O)S < C[C@@]1(S)NCC[C@H](O)S1 < C/C(S)=N/CCC(O)S < CC(S)(S)NCCC=O < C[C@@]1([S-])[NH2+]CC[C@H](O)S1
0, 6 ± 3, 43 ± 3, 60 ± 3, 61 ± 3

---

C[C@H](O)[C@H](C)/C([O-])=C/[N+]#N < C[C@@H]1C(=O)[C@H](N=N)C[C@@H]1O < CC1=C(O)[C@H](N=N)C[C@@H]1O
0, 14 ± 3, 40 ± 3